Calculated relative energies of isomers, kcal/mol (gas phase, electronic energies; best shapes found; machine-learned potential, ±0.5 kcal/mol)

CC(=O)C(=C=O)C#N < CC1=C(C#N)C(=O)O1 < C=C(O)C(=C=O)C#N < N#C/C(C=O)=C1/CO1
0, 11, 14, 37

---

O=NC(S)C(=O)Cl < O=NS/C=C(/O)Cl < [O-][N+]1=CSC1(O)Cl < O=N[C@@H]1S[C@]1(O)Cl
0, 7, 11, 16